Calculated reactions (electronic energies, gas phase; from a machine-learned potential, ±0.6 kcal/mol)

C(=C1\CCCNC1=[CH2:1])/[CH3:2]>>C(C1=C([CH3:1])NCCC1)=[CH2:2]
broken C2–H3; formed C1–H3
barrier 35.4 kcal/mol, ΔE -4.9 kcal/mol

C/[CH:2]=C1/CCCNC1=[CH2:1]>>C[CH:2]1C2=C(NCCC2)[CH2:1]1
formed C1–C2
barrier 47.8 kcal/mol, ΔE 8.3 kcal/mol

C/C=C1/CCC[NH:2]C1=[CH2:1]>>C/C=C1/CCC[N:2]=C1[CH3:1]
broken N2–H3; formed C1–H3
barrier 59.1 kcal/mol, ΔE -4.2 kcal/mol